Calculated relative energies of isomers, kcal/mol (electronic energies, gas phase; best shapes found; from a machine-learned potential, ±0.6 kcal/mol)

isomer,energy
CNC1=NCPN1,0.0
CN1PCNC1=N,0.9
C/N=C1/NCPN1,3.2
CN=C=NCPN,21.7
C/N=C/NCP=N,25.8
CNC1=[NH+][P-]CN1,29.9
C/N=C1\N[P-]C[NH2+]1,47.5

---

isomer,energy
C/C=C/C([SiH2]N)PC,0.0
CPC([SiH3])CC(C)=N,20.9
CP[C@@H]1[SiH2][C@H]1[C@@H](C)N,35.9

---

isomer,energy
C=C(N)C(C)OC(N)=O,0.0
C/C=C(\N)COC(N)=O,1.9
CC1=C(N)COC(N)O1,25.4
C[C@@H]1O[C@@H](N)OCC1=N,27.0
CC(O)C(=N)COC=N,27.8
CC(OC=N)C(=N)CO,28.0
C=CC(=N)COC(N)O,35.9

---

isomer,energy
C#CCCOC(=O)CNC(C)=O,0.0
C#CCCOC(=O)C/N=C(\C)O,14.3
CC(=O)NCC1(O)C=C=CCO1,31.1